Computed reactions, easiest found (gas phase, no zero-point energy; reactants and products apart; machine-learned potential)

CCC1C=CSCC=N1
* C=CN1[C@H](C=S)[C@H]1CC, energy change 27.0 ± 0.7 kcal/mol, barrier 36.7 ± 0.7 kcal/mol
* C=C/N=C(\C=C/S)CC, energy change 10.5 ± 0.6 kcal/mol, barrier 53.4 ± 0.6 kcal/mol
* C=C/N=C(/CC)CC=S, energy change 12.9 ± 0.6 kcal/mol, barrier 61.4 ± 0.6 kcal/mol
* C1=CN=CCSC1.C=C, energy change 28.9 ± 0.6 kcal/mol, barrier 65.5 ± 0.6 kcal/mol
* C/C=N\C(=C/C=S)CC, energy change 4.1 ± 0.7 kcal/mol, barrier 70.0 ± 0.6 kcal/mol
* C=C=NC(CC)CC=S, energy change 20.9 ± 0.6 kcal/mol, barrier 71.8 ± 0.7 kcal/mol
* CC[C@H]1[C@@H]2[C@@H]3SC[C@@H]3N21, energy change 36.3 ± 0.6 kcal/mol, barrier 79.8 ± 2.2 kcal/mol

C=C=C(F)C(=O)C(=O)Cl
* C=C=C(F)C(=O)Cl.[C-]#[O+], energy change -2.5 ± 0.6 kcal/mol, barrier 35.1 ± 0.6 kcal/mol
* C#C/C(F)=C(\O)C(=O)Cl, energy change 5.0 ± 0.6 kcal/mol, barrier 45.3 ± 0.7 kcal/mol
* C=C(C(=O)Cl)C(F)=C=O, energy change -11.4 ± 0.6 kcal/mol, barrier 47.6 ± 2.1 kcal/mol

C[C@H](N)[C@@]1(/N=N/C(=O)S)CN1
* C[C@H](N)[C@@]1(N=N)CN1.O=C=S, energy change -5.1 ± 0.8 kcal/mol, barrier 28.6 ± 0.8 kcal/mol
* CC=N.O=C(S)N/N=C1\CN1, energy change 19.4 ± 0.8 kcal/mol, barrier 44.9 ± 0.8 kcal/mol
* CC(N)C1=NN=C(S)OCN1, energy change -17.6 ± 0.8 kcal/mol, barrier 49.0 ± 0.8 kcal/mol
* N[C@H]1CNN[C@@]12CN2.O=C=S, energy change -13.3 ± 0.8 kcal/mol, barrier 51.7 ± 2.1 kcal/mol
* C[C@H](N)[C@]12N[C@H]1N2/N=C(\O)S, energy change 34.9 ± 0.8 kcal/mol, barrier 60.4 ± 0.8 kcal/mol

FC=C=NCCl.N=C(O)C(=O)O
* N=C(O)C(=O)O/C(CF)=N\CCl, energy change -31.8 ± 0.8 kcal/mol, barrier 18.2 ± 0.8 kcal/mol
* NC(O)(C(=O)O)C(=C/F)/N=C\Cl, energy change -31.6 ± 0.8 kcal/mol, barrier 32.5 ± 0.9 kcal/mol
* [O-]/C(O)=C(/O)NC(F)C#[N+]CCl, energy change 20.6 ± 2.2 kcal/mol, barrier 33.6 ± 0.9 kcal/mol

S=C=C1CC12CS2
* C=C1CC#CSS1, energy change 1.5 ± 0.5 kcal/mol, barrier 36.4 ± 0.5 kcal/mol
* [C]1SSCC2=C1C2, energy change 30.2 ± 0.5 kcal/mol, barrier 41.5 ± 0.5 kcal/mol
* S=C1CC#CSC1, energy change 5.7 ± 0.5 kcal/mol, barrier 45.7 ± 0.5 kcal/mol
* S=CC1=C(C=S)C1, energy change 3.6 ± 0.5 kcal/mol, barrier 79.4 ± 2.1 kcal/mol

F[C@]12C[C@H](C=N1)N2
* FC1=N[C@@H]2N[C@@H]2C1, energy change -16.1 ± 0.5 kcal/mol, barrier 38.7 ± 0.5 kcal/mol
* FC1=N[C@H]2C[C@H]2N1, energy change -19.4 ± 0.5 kcal/mol, barrier 41.2 ± 0.5 kcal/mol
* N=CC1CC(F)=N1, energy change -9.3 ± 0.5 kcal/mol, barrier 63.5 ± 0.5 kcal/mol